Calculated reactions (gas phase, no zero-point energy; reactants and products apart)

reactant: C[C:1](NC=O)=[O:2].C[NH:3]C
product: C[C:1](NC=O)([OH:2])[N:3](C)C
bonds: broken N3–H4; formed C1–N3, O2–H4
barrier: 146 ± 3 kJ/mol
reaction energy: -13 ± 3 kJ/mol

* * *

reactant: C[BH:3]C.O=[N+]([O-])[CH:1]=[O:2]
product: C[B:3](C)[O:2][CH2:1][N+](=O)[O-]
bonds: broken B3–H4; formed C1–H4, O2–B3
barrier: 26 ± 2 kJ/mol
reaction energy: -254 ± 2 kJ/mol

reactant: C[BH:3][CH3:4].O=[N+]([O-])[CH:1]=[O:2]
product: C[BH:3][O:2][CH:1]([N+](=O)[O-])[CH3:4]
bonds: broken B3–C4; formed C1–C4, O2–B3
barrier: 78 ± 2 kJ/mol
reaction energy: -229 ± 2 kJ/mol

* * *

reactant: COC(=O)[CH:1]=[O:2].C[BH:3]C
product: COC(=O)[CH2:1][O:2][B:3](C)C
bonds: broken B3–H4; formed C1–H4, O2–B3
barrier: 18 ± 3 kJ/mol
reaction energy: -251 ± 3 kJ/mol

reactant: COC(=O)[CH:1]=[O:2].C[BH:3]C
product: COC(=O)[CH:1]([OH:2])[B:3](C)C
bonds: broken B3–H4; formed C1–B3, O2–H4
barrier: 242 ± 3 kJ/mol
reaction energy: -126 ± 3 kJ/mol

* * *

reactant: C[BH:3]C.O=CC[CH:1]=[CH2:2]
product: C[B:3](C)[CH2:2][CH2:1]CC=O
bonds: broken B3–H4; formed C1–H4, C2–B3
barrier: 17 ± 2 kJ/mol
reaction energy: -140 ± 2 kJ/mol

* * *

reactant: CC[OH:3].OCC[CH:1]=[O:2]
product: CC[O:3][CH:1](CCO)[OH:2]
bonds: broken O3–H4; formed C1–O3, O2–H4
barrier: 145 ± 2 kJ/mol
reaction energy: -53 ± 1 kJ/mol

reactant: CC[OH:3].O=[CH:1][CH2:2]CO
product: CC[O:3][CH:1]=O.OC[CH3:2]
bonds: broken C1–C2, O3–H4; formed C1–O3, C2–H4
barrier: 314 ± 1 kJ/mol
reaction energy: -50 ± 1 kJ/mol

* * *

reactant: CC[OH:3].C[Si:1](C)(C=O)[CH3:2]
product: CC[O:3][Si:1](C)(C)C=O.[CH4:2]
bonds: broken Si1–C2, O3–H4; formed Si1–O3, C2–H4
barrier: 175 ± 3 kJ/mol
reaction energy: -110 ± 3 kJ/mol

reactant: C[Si:2](C)(C)[CH:1]=O.OC[CH3:3]
product: C[SiH:2](C)C.O=[CH:1][CH2:3]CO
bonds: broken C1–Si2, C3–H4; formed C1–C3, Si2–H4
barrier: 285 ± 3 kJ/mol
reaction energy: -12 ± 3 kJ/mol

reactant: C[CH2:3][OH:4].C[Si:2](C)(C)[CH:1]=O
product: C[CH2:3][CH:1]=O.C[Si:2](C)(C)[OH:4]
bonds: broken C1–Si2, C3–O4; formed C1–C3, Si2–O4
barrier: 288 ± 9 kJ/mol
reaction energy: -197 ± 3 kJ/mol

reactant: C[CH2:2][OH:3].C[Si](C)(C=O)[CH3:1]
product: C[Si](C)(C=O)[CH2:1][CH2:2]C.[OH2:3]
bonds: broken C1–H4, C2–O3; formed C1–C2, H4–O3
barrier: 393 ± 9 kJ/mol
reaction energy: -37 ± 3 kJ/mol

* * *

reactant: CC(=O)[CH:1]=[O:2].CC[OH:3]
product: CC[O:3][CH:1](C(C)=O)[OH:2]
bonds: broken O3–H4; formed C1–O3, O2–H4
barrier: 127 ± 1 kJ/mol
reaction energy: -76 ± 1 kJ/mol

reactant: CC[OH:3].O=C[C:1](=O)[CH3:2]
product: CC[O:3][C:1](=O)C=O.[CH4:2]
bonds: broken C1–C2, O3–H4; formed C1–O3, C2–H4
barrier: 302 ± 2 kJ/mol
reaction energy: -50 ± 1 kJ/mol

reactant: C[C:1](C=O)=[O:2].C[CH2:3]O
product: C[C@@:1](C=O)([OH:2])[C@@H:3](C)O
bonds: broken C3–H4; formed C1–C3, O2–H4
barrier: 312 ± 1 kJ/mol
reaction energy: -85 ± 1 kJ/mol

reactant: CC(=O)[CH:1]=[O:2].OC[CH3:3]
product: CC(=O)[CH:1]([OH:2])[CH2:3]CO
bonds: broken C3–H4; formed C1–C3, O2–H4
barrier: 320 ± 2 kJ/mol
reaction energy: -88 ± 1 kJ/mol

reactant: O=C[C:1](=O)[CH3:2].OC[CH3:3]
product: O=C[C:1](=O)[CH2:3]CO.[CH4:2]
bonds: broken C1–C2, C3–H4; formed C1–C3, C2–H4
barrier: 368 ± 1 kJ/mol
reaction energy: -14 ± 1 kJ/mol

* * *

reactant: CC[OH:3].O=[CH:1][SH:2]
product: CC[O:3][CH:1]=O.[SH2:2]
bonds: broken C1–S2, O3–H4; formed C1–O3, S2–H4
barrier: 138 ± 2 kJ/mol
reaction energy: -48 ± 2 kJ/mol

reactant: CCO.O=[CH:1][SH:2]
product: CCO.[O+]#[C-:1].[SH2:2]
bonds: broken C1–S2, C1–H3; formed S2–H3
barrier: 201 ± 2 kJ/mol
reaction energy: 8 ± 2 kJ/mol

* * *

reactant: CC(C)[CH:1]=[O:2].CC[OH:3]
product: CC[O:3][CH:1](C(C)C)[OH:2]
bonds: broken O3–H4; formed C1–O3, O2–H4
barrier: 128 ± 1 kJ/mol
reaction energy: -60 ± 1 kJ/mol

reactant: CC[OH:3].C[CH:2](C)[CH:1]=O
product: CC[O:3][CH:1]=O.C[CH2:2]C
bonds: broken C1–C2, O3–H4; formed C1–O3, C2–H4
barrier: 280 ± 1 kJ/mol
reaction energy: -52 ± 1 kJ/mol

reactant: C[CH:2](C)[CH:1]=O.OC[CH3:3]
product: C[CH2:2]C.O=[CH:1][CH2:3]CO
bonds: broken C1–C2, C3–H4; formed C1–C3, C2–H4
barrier: 345 ± 1 kJ/mol
reaction energy: -2 ± 1 kJ/mol

* * *

reactant: CC(C)(C)[CH:1]=[O:2].CC[OH:3]
product: CC[O:3][CH:1](C(C)(C)C)[OH:2]
bonds: broken O3–H4; formed C1–O3, O2–H4
barrier: 126 ± 2 kJ/mol
reaction energy: -59 ± 2 kJ/mol

reactant: CC[OH:3].C[C:2](C)(C)[CH:1]=O
product: CC[O:3][CH:1]=O.C[CH:2](C)C
bonds: broken C1–C2, O3–H4; formed C1–O3, C2–H4
barrier: 287 ± 2 kJ/mol
reaction energy: -49 ± 2 kJ/mol

reactant: CC(C)(C)[CH:1]=[O:2].C[CH2:3]O
product: CC(C)(C)[C@H:1]([OH:2])[C@@H:3](C)O
bonds: broken C3–H4; formed C1–C3, O2–H4
barrier: 326 ± 2 kJ/mol
reaction energy: -60 ± 2 kJ/mol

reactant: CC[OH:5].C[C:3](C)([CH:1]=[O:2])[CH3:4]
product: CC[O:5][CH:1]1[O:2][C:3]1(C)C.[CH4:4]
bonds: broken C3–C4, O5–H6; formed C1–O5, O2–C3, C4–H6
barrier: 372 ± 2 kJ/mol
reaction energy: 70 ± 2 kJ/mol

* * *

reactant: CO[CH:1]=[O:2].[O+](=[CH2:3])[O-:4]
product: CO[CH:1]1[O:2][CH2:3]O[O:4]1
bonds: formed C1–O4, O2–C3
barrier: -4 ± 1 kJ/mol
reaction energy: -174 ± 1 kJ/mol

reactant: C=[O+:3][O-:4].CO[CH:1]=[O:2]
product: C=[O:3].CO[CH:1]1[O:2][O:4]1
bonds: broken O3–O4; formed C1–O4, O2–O4
barrier: 85 ± 2 kJ/mol
reaction energy: -39 ± 1 kJ/mol

reactant: O=CO[CH3:1].[O+](=[CH2:2])[O-:3]
product: O=CO[CH2:1][CH2:2]O[OH:3]
bonds: broken C1–H4; formed C1–C2, H4–O3
barrier: 102 ± 1 kJ/mol
reaction energy: -237 ± 1 kJ/mol

* * *

reactant: [CH2:1]=[O:2].[O+](=[CH2:3])[O-:4]
product: O1[CH2:3][O:2][CH2:1][O:4]1
bonds: formed C1–O4, O2–C3
barrier: -33 ± 1 kJ/mol
reaction energy: -236 ± 1 kJ/mol

reactant: [CH2:1]=[O:2].[O+](=[CH2:3])[O-:4]
product: O([CH2:3][O:2][CH:1])[OH:4]
bonds: broken C1–H5; formed O2–C3, H5–O4
barrier: 37 ± 1 kJ/mol
reaction energy: 0 ± 1 kJ/mol